Calculated reaction path (gas phase, electronic energies; from a machine-learned potential, ±3 kJ/mol)

C=C(C)/C=C/O[Si](C)(C)C → CC1=CC(O[Si](C)(C)C)C1 (ring closure (ring of 4))

Start (Å)
C -1.851 0.550 -0.182
C -0.580 0.142 -0.132
O 0.201 0.326 0.961
Si 1.761 -0.239 1.084
C 2.313 0.278 2.774
C 1.749 -2.090 0.896
C 2.806 0.530 -0.249
C -2.714 0.338 -1.350
C -3.661 1.458 -1.673
C -2.673 -0.781 -2.085
H -2.251 1.094 0.665
H -0.119 -0.349 -0.985
H 1.655 -0.134 3.538
H 3.327 -0.069 2.978
H 2.302 1.364 2.870
H 1.124 -2.555 1.659
H 1.361 -2.386 -0.081
H 2.756 -2.500 0.988
H 2.429 0.287 -1.243
H 3.833 0.167 -0.190
H 2.827 1.616 -0.154
H -4.302 1.670 -0.815
H -3.114 2.375 -1.897
H -4.293 1.210 -2.523
H -2.032 -1.609 -1.815
H -3.289 -0.888 -2.967

Saddle point (Å), 157 kJ/mol above the start
C -1.799 1.308 0.051
C -0.598 0.565 -0.131
O 0.110 0.131 0.943
Si 1.635 -0.538 0.895
C 2.359 -0.194 2.565
C 1.483 -2.365 0.588
C 2.630 0.263 -0.461
C -2.609 0.857 -0.961
C -3.748 1.551 -1.644
C -2.054 -0.409 -1.322
H -1.989 2.010 0.852
H -0.019 0.732 -1.029
H 1.733 -0.616 3.350
H 3.356 -0.628 2.659
H 2.440 0.879 2.739
H 0.902 -2.846 1.375
H 0.990 -2.563 -0.365
H 2.467 -2.837 0.560
H 2.255 0.003 -1.451
H 3.668 -0.068 -0.406
H 2.622 1.350 -0.368
H -4.603 1.630 -0.971
H -3.481 2.559 -1.957
H -4.073 0.988 -2.518
H -2.028 -1.187 -0.574
H -2.084 -0.771 -2.350

Product (Å), 35 kJ/mol from the start
C -1.630 1.769 -0.393
C -0.487 0.797 -0.525
O 0.238 0.561 0.658
Si 1.583 -0.392 0.725
C 2.150 -0.305 2.490
C 1.164 -2.146 0.249
C 2.894 0.261 -0.429
C -2.554 0.883 -0.791
C -4.010 0.943 -1.071
C -1.570 -0.265 -0.914
H -1.662 2.812 -0.111
H 0.195 1.026 -1.351
H 1.363 -0.646 3.163
H 3.028 -0.932 2.652
H 2.408 0.717 2.764
H 0.394 -2.556 0.903
H 0.801 -2.208 -0.777
H 2.045 -2.786 0.328
H 2.584 0.209 -1.473
H 3.811 -0.323 -0.333
H 3.135 1.300 -0.199
H -4.551 0.225 -0.454
H -4.407 1.937 -0.875
H -4.212 0.690 -2.112
H -1.674 -1.041 -0.156
H -1.468 -0.724 -1.899

Changing bonds at start, saddle and product (Å; atoms numbered as listed): C2–C10 3.01, 2.12, 1.57